Isomers, calculated energies in kcal/mol (gas phase, electronic energies; best shapes found; from a machine-learned potential, ±0.8 kcal/mol)

CC(=O)c1ccc([Si](C)(C)C)o1 < C=C(O)c1ccc([Si](C)(C)C)o1 < CC(=O)C(=O)CC#C[Si](C)(C)C
0.0, 12.0, 28.0